Computed reactions and their energies (gas phase, electronic energies; products apart; closed-shell steps only; machine-learned potential, ±0.6 kcal/mol)

{
  "reactant": "C=C1B(C)OC1N",
  "reactions_kcal_mol": [
    {
      "product": "C=C(C=N)B(C)O",
      "reaction_energy": -19.7
    },
    {
      "product": "C=C(C=O)B(C)N",
      "reaction_energy": -17.6
    },
    {
      "product": "C=BOC(N)C=C",
      "reaction_energy": 35.2
    }
  ]
}

{
  "reactant": "CC1(C)CC(O)CCS1",
  "reactions_kcal_mol": [
    {
      "product": "C=C(C)CC(O)CCS",
      "reaction_energy": 19.4
    },
    {
      "product": "CC1(C)CC=CCS1.O",
      "reaction_energy": 13.6,
      "type": "loss of water"
    },
    {
      "product": "CC1(C)C=CCCS1.O",
      "reaction_energy": 14.0,
      "type": "loss of water"
    },
    {
      "product": "CC(C)=CC(O)CCS",
      "reaction_energy": 20.3
    },
    {
      "product": "C=CC(O)CC(C)(C)S",
      "reaction_energy": 22.9
    },
    {
      "product": "CCSC(C)(C)CC=O",
      "reaction_energy": 13.5
    },
    {
      "product": "CC(C)(C)SCCC=O",
      "reaction_energy": 12.7
    }
  ]
}

{
  "reactant": "C=NC(S)C(=O)OCC",
  "reactions_kcal_mol": [
    {
      "product": "C=[NH+]C([S-])C(=O)OCC",
      "reaction_energy": 18.9,
      "type": "[1,3] hydrogen shift"
    },
    {
      "product": "C=NC1SC1=O.CCO",
      "reaction_energy": 33.2,
      "type": "loss of ethanol"
    },
    {
      "product": "C=C.C=NC(S)C(=O)O",
      "reaction_energy": 19.4,
      "type": "loss of ethylene"
    },
    {
      "product": "C=NC=S.CCO.[C-]#[O+]",
      "reaction_energy": 32.3
    },
    {
      "product": "C=N/C(S)=C(/O)OCC",
      "reaction_energy": 15.9,
      "type": "[1,3] hydrogen shift"
    },
    {
      "product": "CCOC1OCN=C1S",
      "reaction_energy": 3.5
    }
  ]
}

{
  "reactant": "CC(N=O)C(=O)Cl",
  "reactions_kcal_mol": [
    {
      "product": "C/C=C(/Cl)ON=O",
      "reaction_energy": 23.2,
      "type": "[1,3] shift of a group"
    },
    {
      "product": "C=CC(=O)Cl.N=O",
      "reaction_energy": 24.8
    },
    {
      "product": "CC(=C=O)N=O.Cl",
      "reaction_energy": 17.9,
      "type": "loss of hydrogen chloride"
    },
    {
      "product": "C/C(=N/O)C(=O)Cl",
      "reaction_energy": -15.2,
      "type": "[1,3] hydrogen shift"
    },
    {
      "product": "CC1=NOC1(O)Cl",
      "reaction_energy": 4.4
    }
  ]
}

{
  "reactant": "N=CCC(O)C(=O)Cl",
  "reactions_kcal_mol": [
    {
      "product": "N=CC/C(O)=C(\\O)Cl",
      "reaction_energy": 14.0
    },
    {
      "product": "Cl.N=CCC(O)=C=O",
      "reaction_energy": 40.3,
      "type": "loss of hydrogen chloride"
    },
    {
      "product": "N=CC[C@@H]1O[C@]1(O)Cl",
      "reaction_energy": 26.7
    },
    {
      "product": "N/C=C\\C(O)C(=O)Cl",
      "reaction_energy": 1.6,
      "type": "[1,3] hydrogen shift"
    },
    {
      "product": "N=C/C=C/C(=O)Cl.O",
      "reaction_energy": 11.0,
      "type": "loss of water"
    },
    {
      "product": "C#N.CC(O)C(=O)Cl",
      "reaction_energy": 8.7,
      "type": "loss of hydrogen cyanide"
    }
  ]
}

{
  "reactant": "NC1(O)CCCN1O",
  "reactions_kcal_mol": [
    {
      "product": "NC1=[N+]([O-])CCC1.O",
      "reaction_energy": 8.2,
      "type": "loss of water"
    },
    {
      "product": "NC(=O)CCCNO",
      "reaction_energy": -5.3
    },
    {
      "product": "N.O=C1CCCN1O",
      "reaction_energy": -0.9,
      "type": "loss of ammonia"
    },
    {
      "product": "N=C(O)CCCNO",
      "reaction_energy": 7.5
    },
    {
      "product": "NC1(O)CCC=N1.O",
      "reaction_energy": -24.8,
      "type": "loss of water"
    },
    {
      "product": "CCCN(O)C(N)=O",
      "reaction_energy": -11.1
    },
    {
      "product": "CCCC(N)(O)N=O",
      "reaction_energy": 18.6
    }
  ]
}